Isomers, calculated energies in kcal/mol (gas phase, electronic energies; best shapes found; from a machine-learned potential, ±0.6 kcal/mol)

C=C(C)N1CCCC1  0
C=CCCN=C(C)C  9
C=CCCNC(=C)C  12
C=CCC(C)(C)N=C  13